Loss of carbon monoxide, calculated barrier and reaction energy (gas phase, no zero-point energy; products apart; closed-shell steps only)

(barrier, reaction energy; kcal/mol)
- C/C=C/C(=O)C(=O)Br → C/C=C/C(=O)Br.[C-]#[O+]: 33.2 ± 0.6, -2.2 ± 0.6
- O=C1SC(F)(Br)C1=O → O=C1SC1(F)Br.[C-]#[O+]: 39.9 ± 0.6, 16.6 ± 0.6
- O=C(O)C(=O)C=S → O=C(O)C=S.[C-]#[O+]: 53.0 ± 0.5, -2.3 ± 0.5
- CC(=N)/C(C=O)=N\CO → CC(=N)[C]NCO.[C-]#[O+]: 55.0 ± 0.7, 30.7 ± 0.6
- CC(=O)c1ncccn1 → Cc1ncccn1.[C-]#[O+]: 109.7 ± 2.1, 0.8 ± 0.6
- CC(=O)c1ccncn1 → Cc1ccncn1.[C-]#[O+]: 111.5 ± 2.1, 4.8 ± 0.6